Lowest calculated barriers found (gas phase, no zero-point energy; relative to separate molecules; machine-learned potential, ±3 kJ/mol)

# N#CSCS.S=C1SC12CS2
* N#CSCSC(=S)C1(S)CS1, energy change -137 kJ/mol, Ea = 99 kJ/mol